Calculated reaction path (electronic energies, gas phase; from a machine-learned potential, ±0.03 eV)

CC1=C(C(=O)Br)[C@@]2(Br)C[C@@H]12 → CC1=CCC(Br)=C1C(=O)Br (ring opening)

Reactant (Å):
C 0.036 0.495 2.168
C 0.230 0.358 0.708
C 0.561 -0.665 -0.120
C 0.772 -2.073 0.165
O 1.077 -2.554 1.210
Br 0.472 -3.197 -1.412
C 0.241 0.130 -1.365
Br 1.320 0.230 -2.906
C -1.176 0.612 -1.315
C -0.113 1.277 -0.441
H 0.715 1.250 2.565
H 0.223 -0.447 2.674
H -0.979 0.833 2.377
H -1.502 1.197 -2.164
H -1.927 -0.013 -0.851
H 0.167 2.310 -0.567

Transition state (Å), 1.08 eV above it:
C 0.682 0.635 1.936
C -0.031 0.343 0.664
C 0.034 -0.879 -0.069
C 0.474 -2.149 0.300
O 0.740 -2.606 1.375
Br 0.595 -3.344 -1.320
C -0.114 -0.194 -1.342
Br 1.260 0.033 -2.582
C -1.301 0.652 -1.383
C -0.690 1.294 -0.122
H 1.490 1.345 1.759
H 1.084 -0.276 2.369
H -0.014 1.096 2.636
H -1.364 1.334 -2.222
H -2.224 0.110 -1.185
H -0.499 2.355 -0.088

Product (Å), at -1.76 eV:
C -0.065 0.070 2.162
C -0.216 0.281 0.693
C 0.460 -0.544 -0.338
C 1.427 -1.589 0.038
O 2.195 -1.507 0.940
Br 1.317 -3.244 -0.987
C 0.095 -0.092 -1.558
Br 0.664 -0.632 -3.246
C -0.849 1.059 -1.416
C -0.979 1.194 0.068
H 0.967 0.218 2.474
H -0.340 -0.947 2.443
H -0.703 0.763 2.705
H -0.443 1.955 -1.892
H -1.799 0.839 -1.910
H -1.615 1.919 0.552

Changing bonds at start, saddle and product (Å; atoms numbered as listed): C7-C10 1.51, 2.01, 2.33


C=N/C(=C\CS)C(C)C → CC(C)C1=NCSCC1

Reactant (Å):
C -1.348 -1.952 -0.184
N -0.419 -1.332 0.420
C -0.026 -0.071 -0.074
C 0.539 0.101 -1.279
C 0.858 -0.964 -2.274
S 2.649 -1.100 -2.605
C -0.172 1.053 0.919
C -1.612 1.179 1.410
C 0.787 0.863 2.093
H -1.645 -2.932 0.174
H -1.867 -1.536 -1.051
H 0.876 1.101 -1.528
H 0.350 -0.801 -3.223
H 0.574 -1.949 -1.912
H 2.786 0.100 -3.181
H 0.097 1.970 0.391
H -2.305 1.310 0.578
H -1.711 2.037 2.075
H -1.907 0.288 1.964
H 0.582 -0.077 2.602
H 0.673 1.677 2.809
H 1.820 0.845 1.750

Transition state (Å), 1.88 eV above it:
C 0.284 -2.293 -0.391
N 0.043 -1.199 0.449
C -0.009 -0.009 -0.098
C 0.223 0.316 -1.460
C 0.235 -0.706 -2.556
S 1.442 -1.902 -1.866
C -0.222 1.150 0.857
C -1.692 1.187 1.275
C 0.685 1.055 2.078
H 0.802 -3.099 0.127
H -0.594 -2.696 -0.902
H 0.146 1.354 -1.750
H 0.667 -0.313 -3.473
H -0.690 -1.235 -2.785
H 1.690 -0.542 -1.241
H 0.007 2.070 0.315
H -2.346 1.272 0.407
H -1.881 2.036 1.933
H -1.945 0.271 1.807
H 0.477 0.141 2.628
H 0.523 1.909 2.736
H 1.735 1.041 1.785

Product (Å), at -1.00 eV:
C 0.566 -2.380 -0.439
N 0.316 -1.238 0.411
C 0.225 -0.054 -0.044
C 0.344 0.385 -1.486
C 0.230 -0.740 -2.496
S 1.352 -2.075 -2.042
C -0.076 1.066 0.931
C -1.587 1.301 0.977
C 0.469 0.794 2.324
H 1.228 -3.060 0.091
H -0.383 -2.898 -0.595
H -0.427 1.139 -1.670
H 0.501 -0.405 -3.494
H -0.788 -1.132 -2.535
H 1.305 0.891 -1.601
H 0.397 1.969 0.532
H -2.007 1.480 -0.014
H -1.817 2.165 1.600
H -2.082 0.429 1.404
H 0.006 -0.096 2.744
H 0.262 1.641 2.979
H 1.544 0.628 2.299

Bond lengths, start to saddle to product (Å; atoms in order): S6-H15 1.34, 1.52, 3.00; C1-S6 4.75, 1.91, 1.81; C4-H15 2.94, 1.71, 1.09